Easiest reactions found, calculated (gas phase, electronic energies; reactants and products apart; closed-shell steps only; ±0.6 kcal/mol)

reaction, reaction energy, barrier (kcal/mol)
C/C=C(\S)C(F)(P)CC>>C/C=C(\S)C(=P)CC.F,8.8,50.0
C/C=C(\S)C(F)(P)CC>>CCC(=S)C(F)(P)CC,-2.9,54.1
C/C=C(\S)C(F)(P)CC>>C=C.CC/C(S)=C(/F)P,25.8,59.2
C/C=C(\S)C(F)(P)CC>>C/C=C\S.CCC(F)=P,23.1,92.0
CSc1cocn1.OC=C=C=CP>>CSC1(C(=C=CP)C=O)COC=N1,-31.3,25.8
ClN1N=CN1.ONC1CCO1>>ClN1NC(ONC2CCO2)N1,-12.5,41.4
ClN1N=CN1.ONC1CCO1>>C1C[C@@H](NO[C@@H]2N=NN2)O1.Cl,-28.3,48.4